Calculated start, saddle point and product (gas phase, electronic energies; from a machine-learned potential, ±0.6 kcal/mol)

CN1NCCC(Cl)C1=S → CN1N2CC[C@@H](Cl)[C@]12S

18
reactant, positions in Å
C 0.99 -0.08 2.15
N 0.31 0.05 0.88
N -0.04 -1.18 0.27
C 0.16 -1.17 -1.19
C -0.26 0.18 -1.78
C -1.09 0.99 -0.80
Cl -2.67 0.21 -0.48
C -0.32 1.16 0.49
S -0.21 2.64 1.23
H 0.34 -0.60 2.86
H 1.91 -0.64 2.01
H 1.20 0.92 2.52
H 0.58 -1.87 0.68
H -0.47 -1.97 -1.58
H 1.19 -1.38 -1.47
H 0.62 0.78 -2.00
H -0.81 0.04 -2.71
H -1.32 1.98 -1.18

18
transition state, 50.6 kcal/mol above the reactant
C 1.74 0.45 1.65
N 0.93 0.32 0.44
N -0.04 -0.79 0.48
C -0.24 -1.38 -0.86
C -0.35 -0.16 -1.79
C -0.98 0.94 -0.93
Cl -2.76 0.87 -1.02
C -0.49 0.62 0.48
S -1.35 0.76 2.03
H 1.15 0.42 2.56
H 2.48 -0.34 1.63
H 2.24 1.41 1.58
H -0.64 -0.76 1.62
H -1.17 -1.94 -0.81
H 0.59 -2.04 -1.11
H 0.63 0.15 -2.11
H -0.96 -0.37 -2.67
H -0.69 1.94 -1.23

18
product, 16.2 kcal/mol relative to the reactant
C 1.74 0.27 1.60
N 0.98 0.22 0.37
N 0.01 -0.93 0.38
C -0.17 -1.36 -1.02
C -0.33 -0.09 -1.87
C -0.98 0.89 -0.90
Cl -2.76 0.73 -0.97
C -0.45 0.44 0.46
S -1.28 1.04 1.92
H 1.20 -0.10 2.47
H 2.64 -0.32 1.46
H 2.03 1.31 1.78
H -1.10 -0.08 2.62
H -1.07 -1.97 -1.04
H 0.68 -1.96 -1.32
H 0.64 0.30 -2.16
H -0.94 -0.24 -2.75
H -0.75 1.93 -1.10

Bond lengths, start to saddle to product (Å; atoms in order): N3–H13 1.01, 1.29, 2.64; N3–C8 2.37, 1.48, 1.45; S9–H13 4.61, 1.73, 1.34